[4+2] cycloaddition, calculated barrier and reaction energy (gas phase, no zero-point energy; relative to separate molecules; closed-shell steps only; from a machine-learned potential)

(barrier, reaction energy; kcal/mol)
C=C/N=C\O.C=CC(=S)NN>>NNC1=CCCC(/N=C\O)S1  16 ± 1  -23 ± 1
ClCC1=CCO1.OC=C=C=CO>>O[C@@H]1C#C[C@H](O)[C@@H]2CO[C@]12CCl  22 ± 1  -22 ± 1
C=CC(F)F.Cc1ccns1>>C[C@@]12C=CN(C[C@H]1C(F)F)S2  41 ± 1  9 ± 1
N#COC1C=N1.O=C=C(Br)C1=NOO1>>N#CO[C@@H]1[C@@H]2N3OOC3=C(Br)C(=O)N12  13 ± 1  -26 ± 1
C=CCC.C=Cc1nosc1=O>>C=CC1=C2OCC(CC)N1OS2  79 ± 1  66 ± 2
N#CC1=C(S)C1.N#C[C@@H]1O[C@H]1O>>O[C@@H]1O[C@H]1C1=N[C@@]2(S)CC2=C=N1  35 ± 1  16 ± 1